Lowest calculated barriers found (electronic energies, gas phase; relative to separate molecules)

reaction, barrier, reaction energy (kcal/mol)
COC1=C(O)OCCC1>>COC(=C=O)CCCO,48.5 ± 0.4,19.0 ± 0.4
COC1=C(O)OCCC1>>C=CCC(OC)C(=O)O,57.7 ± 0.4,-13.9 ± 0.4
N#CC=C1SS1.OCSC[SiH3]>>OCSC[SiH2]N=C=CC1SS1,42.4 ± 0.8,-29.2 ± 0.8
N#CC=C1SS1.OCSC[SiH3]>>N=C(C=C1SS1)OCSC[SiH3],54.8 ± 0.8,-13.2 ± 0.8
N#CC=C1SS1.OCSC[SiH3]>>N#C/C=C(\CSCO)S([SiH3])=S,75.5 ± 0.9,-21.4 ± 0.8